Computed reactions, easiest found (gas phase, electronic energies; relative to separate molecules; ±3 kJ/mol)

Start: CC/C=C\Cl.NCC1=CN1N

| product | barrier (kJ/mol) | reaction energy (kJ/mol) | kind |
|---|---|---|---|
| CCC[C@H](Cl)[C@@H]1/C(=C\N)N1N | 109 | -221 | addition |
| CCCC(Cl)NCC1=CN1N | 235 | -101 | addition |
| CCC(CCl)NN1C=C1CN | 248 | -93 | addition |